Computed reactant, transition state and product (electronic energies, gas phase; machine-learned potential, ±5 kJ/mol)

CCOC(C)=C=N → C/C=[O+]/[C-](C)C=N ([1,4] hydrogen shift)

Reactant (Å):
C 0.35 -2.46 0.86
C -0.26 -1.29 0.14
O 0.54 -0.15 0.42
C 0.15 1.00 -0.22
C 1.08 2.14 -0.01
C -0.97 1.11 -0.92
N -1.90 1.18 -1.73
H 0.37 -2.29 1.93
H 1.37 -2.63 0.52
H -0.23 -3.36 0.67
H -1.29 -1.11 0.48
H -0.29 -1.45 -0.94
H 2.08 1.87 -0.36
H 0.75 3.02 -0.56
H 1.15 2.39 1.05
H -2.78 1.48 -1.30

Transition state (Å), 168 kJ/mol above it:
C 0.11 -2.39 1.06
C 0.07 -1.31 0.04
O 0.85 -0.23 0.34
C 0.32 0.87 -0.26
C 1.13 2.11 -0.23
C -1.01 0.71 -0.59
N -1.81 1.24 -1.44
H -0.15 -2.02 2.04
H 1.10 -2.84 1.11
H -0.60 -3.18 0.78
H -1.20 -0.39 0.01
H 0.06 -1.57 -1.01
H 1.98 2.04 -0.91
H 0.51 2.95 -0.54
H 1.52 2.29 0.77
H -2.77 1.17 -1.12

Product (Å), at +118 kJ/mol:
C 0.47 -2.46 1.33
C 0.11 -1.53 0.24
O 0.61 -0.30 0.34
C 0.13 0.78 -0.28
C 1.10 1.89 -0.44
C -1.22 0.83 -0.71
N -1.66 1.80 -1.45
H -0.17 -2.35 2.21
H 1.50 -2.30 1.64
H 0.37 -3.49 0.98
H -1.87 0.04 -0.31
H -0.66 -1.70 -0.50
H 1.78 1.70 -1.28
H 0.57 2.81 -0.64
H 1.70 1.99 0.46
H -2.67 1.74 -1.54

Changing bonds at start, saddle and product (Å; atoms numbered as listed): C2–H11 1.09, 1.57, 2.59; C6–H11 2.64, 1.26, 1.09